Easiest reactions found, calculated (gas phase, no zero-point energy; products apart)

reaction, barrier, reaction energy (kcal/mol)
C=CC1=C(C)OC/C(=C\O)O1>>C=C[C@]1(C(C)=O)OC(=C)[C@H]1O  41.0 ± 0.4  -0.3 ± 0.4
C=CC1=C(C)OC/C(=C\O)O1>>C=C/C(OC(=C)C=O)=C(\C)O  50.6 ± 0.4  -3.3 ± 0.5
C=CC1=C(C)OC/C(=C\O)O1>>C=CC1=C(C)OCC(C=O)O1  61.3 ± 0.5  -9.3 ± 0.4
O=C1[C@H]2C[C@H]2C1(O)O>>O=C=CCC=C(O)O  26.2 ± 0.3  -6.5 ± 0.3
O=C1[C@H]2C[C@H]2C1(O)O>>O.O=C1C(=O)[C@H]2C[C@@H]12  46.5 ± 0.3  10.0 ± 0.3
O=C1[C@H]2C[C@H]2C1(O)O>>O=C[C@H]1C[C@H]1C(=O)O  53.2 ± 2.0  -27.7 ± 0.3
O=C1[C@H]2C[C@H]2C1(O)O>>OC1=C2CC2C1(O)O  79.7 ± 0.3  51.9 ± 0.3
[N-]=[N+]=N[C@H]1CCC[C@@H]1Cc1ccccc1>>C1=CC(Cc2ccccc2)CC1.[N-]=[N+]=N  45.5 ± 1.1  18.9 ± 1.1